Lowest calculated barriers found (electronic energies, gas phase; products in contact; from a machine-learned potential, ±2 kJ/mol)

Reactant: C/C(O)=[O+]/CCF
Product: C=CF.CC(O)=[OH+]
Barrier: 195 kJ/mol
Reaction energy: 53 kJ/mol

Reactant: C/C(O)=[O+]/CCF
Product: C=C/[O+]=C(/C)O.F
Barrier: 305 kJ/mol
Reaction energy: 15 kJ/mol

Reactant: C/C(O)=[O+]/CCF
Product: CC1=[O+]CC1F.O
Barrier: 421 kJ/mol
Reaction energy: 128 kJ/mol